Calculated barriers for different R in [R]CC(=S)OC ([1,3] shift of a group) (electronic energies, gas phase; lowest routes found; ±2 kJ/mol)

R = vinyl: C=CCC(=S)OC → C=CCC(=O)SC

R,barrier / kJ/mol,reaction energy / kJ/mol
amino,206,-61
fluoro,208,-61
trifluoromethoxy,209,-61
ethyl,209,-59
vinyl,210,-58
tert-butyl,210,-59
formyl,210,-57
difluoromethyl,210,-57
trimethylsilyl,210,-57
silyl,210,-57
isopropyl,211,-58
methoxymethyl,211,-58
cyano,211,-57
H,211,-57
chloromethyl,211,-57
ethynyl,212,-56
dimethylphosphino,212,-60
trifluoromethyl,212,-55
chloro,212,-59
methylsulfinyl,212,-57
methoxy,213,-62
carbamoyl,213,-71
2-hydroxyethyl,214,-62
bromo,214,-55
hydroxy,214,-53
acetamido,214,-55
methylthio,215,-56